Computed reactions and their energies (gas phase, electronic energies; relative to separate molecules; products apart, ions in contact; closed-shell steps only)

From C#N.OB(O)C1CO1
  O/C=N\B(O)C1CO1   ΔE = +4.0 ± 0.6 kcal/mol
  N=COB(O)C1CO1   ΔE = -6.2 ± 0.6 kcal/mol  (addition)

---

From CCON1CN=C(C)CC1C
  CC1=NCN=C(C)C1.CCO   ΔE = -21.7 ± 0.8 kcal/mol  (loss of ethanol)
  C=CC/C(C)=N\CNOCC   ΔE = +25.5 ± 0.8 kcal/mol
  CCON1CNC(C)=CC1C   ΔE = +4.8 ± 0.8 kcal/mol
  C=C=NCN(OCC)C(C)C   ΔE = +34.3 ± 0.8 kcal/mol

---

From C#N.CC(=O)NC1CO1
  C/C(=N/C1CO1)OC=N   ΔE = +8.9 ± 0.6 kcal/mol  (addition)
  CC(=O)N(C=N)C1CO1   ΔE = -7.8 ± 0.6 kcal/mol  (addition)

---

From C=NN(C#CBr)NNN
  C=NN=C=CBr.N=NN   ΔE = -33.4 ± 0.6 kcal/mol
  C/N=N/C#CBr.N=NN   ΔE = -14.4 ± 0.6 kcal/mol
  C#N.NNNN=C=CBr   ΔE = -33.5 ± 0.6 kcal/mol  (loss of hydrogen cyanide)
  NNN[N+]1=NCC(Br)=[C-]1   ΔE = -12.9 ± 0.6 kcal/mol  (ring closure (ring of 5))
  C=NN([NH-])C#CBr.N=[NH2+]   ΔE = +32.1 ± 2.1 kcal/mol  (dissociation)
  C=NN(C#CBr)N=N.N   ΔE = -19.2 ± 0.6 kcal/mol  (loss of ammonia)

---

From C=C[C@@H](N)O[C@@](C)(Cl)C(=O)[SiH3]
  C=C[C@@H](N)O[C@@](C)(Cl)[C@@H]1O[SiH2]1   ΔE = -5.4 ± 0.8 kcal/mol
  C=C[C@@H](N)O[C@](C)([SiH3])Cl.[C-]#[O+]   ΔE = +5.6 ± 0.8 kcal/mol  (loss of carbon monoxide)
  C=CC=N.CC(=O)Cl.O=C[SiH3]   ΔE = +26.0 ± 0.8 kcal/mol

---

From NC1=C(Cl)CCO1
  NC(=O)C1(Cl)CC1   ΔE = -10.9 ± 0.5 kcal/mol  ([1,3] shift of a group)
  N=C=C(Cl)CCO   ΔE = +24.6 ± 0.5 kcal/mol
  NC1(Cl)C=CCO1   ΔE = -0.8 ± 0.5 kcal/mol

---

From BC(C)OC(C)=C=CC
  CC#CCC.CC1=[O+][BH2-]1   ΔE = +3.7 ± 0.6 kcal/mol
  C/C=C/C(C)=[O+]\C1[BH2-]C1   ΔE = +17.7 ± 0.6 kcal/mol

---

From C=COC.CSC1CO1
  CO[C@@H]1CC[C@H](SC)O1   ΔE = -53.8 ± 0.6 kcal/mol
  CO[C@@H](C)[C@@H]1O[C@@H]1SC   ΔE = -24.4 ± 0.6 kcal/mol  (addition)
  CO[C@@H](C)[C@]1(SC)CO1   ΔE = -23.6 ± 0.6 kcal/mol  (addition)
  CO[C@@H](C)[C@@H]1O[C@H]1SC   ΔE = -25.9 ± 0.7 kcal/mol  (addition)